Substituent effects on [R]C=CC#N with 1,3-butadiene ([4+2] cycloaddition), computed (electronic energies, gas phase; relative to separate molecules; lowest routes found; machine-learned potential, ±0.7 kcal/mol)

R = dimethylamino: C=CC=C.CN(C)/C=C/C#N → CN(C)/C=C/C1=NCC=CC1

barrier relative to R = H, reaction energy (kcal/mol)
- methylsulfinyl  -0.2  -25.3
- H  0.0  -24.5
- hydroxy  0.4  -23.7
- dimethylamino  1.6  -21.1
- amino  2.1  -21.8
- methoxymethyl  3.4  -21.6
(R = H: 30.5 kcal/mol)